Calculated start, saddle point and product (electronic energies, gas phase; from a machine-learned potential, ±3 kJ/mol)

C=C=C1OC/C(=C/F)CC1=C → C=C1CC(=C)C(F)C(=C)C1=O ([3,3] sigmatropic shift)

20
reactant, positions in Å
C -3.199 0.247 -1.465
C -1.970 -0.013 -1.109
C -0.759 -0.337 -0.714
O 0.266 -0.401 -1.643
C 1.392 0.422 -1.332
C 1.673 0.418 0.145
C 2.272 1.445 0.728
F 2.549 1.451 2.044
C 1.113 -0.768 0.869
C -0.383 -0.719 0.664
C -1.267 -0.954 1.637
H -3.858 -0.535 -1.823
H -3.595 1.255 -1.423
H 1.224 1.435 -1.704
H 2.217 -0.024 -1.888
H 2.600 2.346 0.232
H 1.513 -1.683 0.425
H 1.362 -0.755 1.926
H -0.935 -1.204 2.635
H -2.330 -0.900 1.451

20
transition state, 156 kJ/mol above the reactant
C -2.184 1.724 -0.419
C -1.264 0.793 -0.500
C -0.735 -0.449 -0.742
O -0.013 -0.650 -1.800
C 1.692 0.057 -1.384
C 1.485 0.375 -0.037
C 0.760 1.531 0.187
F 0.407 1.865 1.437
C 1.149 -0.792 0.840
C -0.309 -1.201 0.467
C -1.030 -2.077 1.161
H -3.202 1.526 -0.730
H -1.956 2.710 -0.036
H 1.735 0.849 -2.120
H 2.222 -0.848 -1.634
H 0.782 2.383 -0.479
H 1.823 -1.624 0.647
H 1.180 -0.549 1.901
H -0.625 -2.559 2.040
H -2.033 -2.339 0.859

20
product, -171 kJ/mol relative to the reactant
C -1.717 1.715 -1.374
C -1.032 0.981 -0.493
C -1.432 -0.445 -0.257
O -2.524 -0.850 -0.605
C 2.444 0.675 -0.226
C 1.243 0.493 0.319
C 0.164 1.524 0.228
F -0.230 1.854 1.536
C 0.802 -0.756 1.023
C -0.413 -1.357 0.357
C -0.606 -2.674 0.252
H -2.563 1.291 -1.893
H -1.434 2.737 -1.585
H 2.697 1.601 -0.724
H 3.198 -0.098 -0.190
H 0.516 2.443 -0.238
H 1.609 -1.485 1.062
H 0.545 -0.491 2.052
H 0.112 -3.379 0.645
H -1.495 -3.053 -0.233

Changing bonds at start, saddle and product (Å; atoms numbered as listed): O4-C5 1.43, 1.89, 5.21; C2-C7 4.85, 2.26, 1.50


NB1C=C=CC/C1=C\F → C=C=CC/C(B=N)=C\F

16
reactant, positions in Å
N 0.920 -2.098 -0.495
B 0.713 -0.794 -0.043
C 1.732 -0.051 0.906
C 1.388 1.226 0.935
C 0.383 2.000 0.569
C -0.933 1.234 0.586
C -0.652 -0.013 -0.261
C -1.499 -0.397 -1.210
F -2.675 0.222 -1.437
H 1.794 -2.574 -0.370
H 0.218 -2.655 -0.947
H 2.342 -0.529 1.663
H 0.490 2.913 0.002
H -1.213 0.941 1.598
H -1.745 1.823 0.168
H -1.350 -1.214 -1.903

16
transition state, 248 kJ/mol above the reactant
N 1.245 -1.554 -1.067
B 0.440 -0.720 -0.377
C 2.220 -0.317 0.744
C 1.348 0.666 0.575
C 0.501 1.677 0.426
C -0.931 1.354 0.063
C -0.973 -0.135 -0.171
C -2.074 -0.877 -0.175
F -3.289 -0.339 0.022
H 2.257 -1.151 -0.412
H 0.971 -2.174 -1.814
H 2.330 -0.705 1.756
H 0.832 2.701 0.521
H -1.623 1.670 0.845
H -1.219 1.885 -0.847
H -2.119 -1.946 -0.326

16
product, 42 kJ/mol relative to the reactant
N 0.532 -1.794 -2.026
B -0.171 -1.123 -1.254
C 2.249 -0.018 1.194
C 1.357 0.815 0.728
C 0.456 1.633 0.249
C -0.897 1.205 -0.266
C -1.059 -0.291 -0.337
C -1.962 -0.943 0.393
F -2.788 -0.310 1.238
H 2.975 -0.478 0.537
H 1.097 -2.334 -2.632
H 2.282 -0.269 2.245
H 0.681 2.693 0.208
H -1.676 1.633 0.364
H -1.032 1.626 -1.265
H -2.127 -2.010 0.387

Bond lengths, start to saddle to product (Å; atoms in order): N1-H10 1.00, 1.27, 3.78; B2-C3 1.58, 2.14, 3.62; C3-H10 2.83, 1.43, 1.08


COP(OC)OCCl → C=O.COP(Cl)OC (loss of formaldehyde)

16
reactant, positions in Å
C -0.896 1.600 1.432
O -0.656 0.682 0.364
P -0.292 -0.859 0.744
O -1.152 -1.679 -0.317
C -1.159 -1.381 -1.718
O 1.158 -0.955 -0.064
C 2.093 0.049 0.078
Cl 2.606 0.281 1.796
H -1.792 2.166 1.195
H -0.047 2.274 1.527
H -1.037 1.073 2.376
H -0.164 -1.516 -2.134
H -1.497 -0.361 -1.885
H -1.849 -2.081 -2.176
H 1.707 1.014 -0.237
H 2.984 -0.232 -0.468

16
transition state, 174 kJ/mol above the reactant
C -0.814 1.693 1.320
O -0.760 0.525 0.475
P -0.305 -0.918 0.958
O -0.974 -1.752 -0.224
C -1.243 -1.349 -1.570
O 1.438 -0.973 -0.403
C 2.257 -0.073 -0.435
Cl 1.565 0.148 2.458
H -1.661 2.270 0.961
H 0.111 2.249 1.222
H -0.944 1.413 2.360
H -0.353 -1.519 -2.171
H -1.529 -0.302 -1.607
H -2.055 -1.973 -1.928
H 2.168 0.790 0.227
H 3.101 -0.157 -1.125

16
product, 43 kJ/mol relative to the reactant
C -1.516 1.857 1.962
O -1.602 0.707 1.118
P -0.895 -0.644 1.648
O -1.172 -1.589 0.416
C -0.947 -1.230 -0.961
O 2.252 -1.178 -2.439
C 3.064 -0.472 -1.895
Cl 1.126 -0.080 1.326
H -2.295 2.542 1.644
H -0.539 2.325 1.852
H -1.675 1.587 3.007
H 0.120 -1.227 -1.168
H -1.380 -0.256 -1.167
H -1.439 -1.994 -1.553
H 2.858 -0.002 -0.923
H 4.045 -0.271 -2.350

Changing bonds at start, saddle and product (Å; atoms numbered as listed): P3-O6 1.66, 2.21, 5.19; C7-Cl8 1.81, 2.98, 3.78; P3-Cl8 3.29, 2.62, 2.12